Loss of ketene, calculated barrier and reaction energy (electronic energies, gas phase; products apart; closed-shell steps only; machine-learned potential, ±0.6 kcal/mol)

barrier, reaction energy in kcal/mol
CC(=O)C(C)/C=C(/C)N | C/C=C/C(C)N.C=C=O | 79.8 | 37.3
C=CO/C(C#[S+])=P(\O)=C(/C)[O-] | C=C=O.CC([O-])=P(O)=C=C=[SH+] | 50.2 | 9.9
C=C(O)C(=O)C(O)CN | C=C=O.NCC(O)C=O | 107.3 | 24.7
C=C(O)CN(C)CBr | C=C=O.CN(C)CBr | 99.4 | 17.9
CC(=O)N(N)C(C)=O | C=C=O.CC(=O)NN | 77.7 | 33.8
CC(=O)[C@@H]1CC[C@H](C)CC1 | C=C=O.CC1CCCCC1 | 94.8 | 28.5
C#CN(C(=C)NN)C(C)=O | C#C/N=C(/C)NN.C=C=O | 50.2 | 25.9